Loss of fluoromethane, calculated (gas phase, no zero-point energy; products apart; closed-shell steps only; from a machine-learned potential)

barrier, reaction energy in kJ/mol
CC(CN)/C(O)=C/CCF>>C=CC(=O)C(C)CN.CF  317 ± 3  85 ± 3
C/C(CN)=C(/C)CCF>>C=C(C)C(=C)CN.CF  342 ± 9  93 ± 3
BCN(C)CF>>B/C=N/C.CF  362 ± 9  82 ± 2
BCN(C)CF>>BCN=C.CF  389 ± 2  79 ± 2
CCC(F)NC>>CCC=N.CF  405 ± 2  97 ± 2